Isomers, calculated energies in kcal/mol (gas phase, electronic energies; best shapes found; from a machine-learned potential)

C[C@H]1C(=N)[C@H]1N(C)N  0
CC1N=C1CN(C)N  1 ± 1
C/C=N\[C]CN(C)N  13 ± 1

FC(F)(F)Oc1ccc[nH]1  0
FC(F)(F)OC1=NCC=C1  7 ± 1
FC(F)(F)OC1C=CC=N1  16 ± 1

C/[O+]=C(\O)Cc1ccc(Cl)cc1  0
COC(=O)CC1C=C[C+](Cl)C=C1  21 ± 1
C=[O+]C(O)Cc1ccc(Cl)cc1  28 ± 1
CO/C(O)=C/C1C=C[C+](Cl)C=C1  41 ± 1

CC1CNNC1=S  0
SCC1C=NNC1  9 ± 1
C1=NNCCCS1  11 ± 1
C1NN[C@H]2SC[C@@H]12  16 ± 1
C=CCNNC=S  21 ± 1
S=CC1CNNC1  25 ± 1

C=CCc1ccc(C(C)=O)[nH]1  0
C=CCc1ccc(CC=O)[nH]1  13 ± 1
C=CCc1ccc(C2CO2)[nH]1  35 ± 1
C[C@H]1C[C@]12C=CC([C@H]1CO1)=N2  50 ± 1

O=C=NO/C=C/C=S  0
[O-]C1=NO[C@H]2C=[S+][C@@H]12  28 ± 2
O=C=NO[C@@H]1[C@@H]2S[C@H]12  31 ± 1

N#CC=C=NCC=S  0
N#CC#CNCC=S  12 ± 1
C=C[SH+][C-](C#N)C#N  18 ± 1
N#CC#CN1CC1S  26 ± 1

C[C@@H]1C=C[C@@](C)(SC(N)=O)C1  0
C[C@H]1C[C@@]2(C)C[C@@H]1OC(=N)S2  9 ± 1
C[C@H]1C[C@](C)(SC#N)C[C@@H]1O  13 ± 1

O=C1NCC/C1=C/CS  0
C=C(S)C1=C(O)NCC1  18 ± 1
OC1=C(C2CS2)CCN1  21 ± 1
O[C@H]1N2CC[C@@]12[C@H]1CS1  59 ± 1

CCC(=O)C(C)CC=N  0
CCC(=O)[C@H]1C[C@H]1NC  16 ± 1
CC/C(=C/CC=N)OC  24 ± 1
C/C=C(/OC)[C@H]1C[C@H]1N  34 ± 1